[1,2] shift of a group: 7 computed examples (gas phase, no zero-point energy; closed-shell steps only)

(barrier, reaction energy; kcal/mol)
- ONPC/C(F)=C1\CCO1 → N=[PH](O)C/C(F)=C1\CCO1: 55.1 ± 2.1, -54.3 ± 0.7
- O=COC[N+](=O)[O-] → O=COCON=O: 62.0 ± 0.5, -2.4 ± 0.5
- N#CC#CCSC(=O)C(O)Cl → [C-]#[N+]C#CCSC(=O)C(O)Cl: 68.7 ± 0.8, +28.3 ± 0.8
- C=COC/[Si](O)=C1\N=CCO1 → C=COCC1([Si-]=[OH+])N=CCO1: 28.9 ± 0.8, -7.1 ± 0.8
- CSN1NS1 → CSS1=NN1: 44.7 ± 2.0, +10.9 ± 0.3
- CC(=O)[NH+]=C=NC(C)(C)C → CC(=O)N[C][N+](C)=C(C)C: 77.9 ± 0.7, +29.6 ± 0.7
- CCC1(O)CCON(C)S1 → CCC1(O)CCO/S1=N\C: 46.6 ± 2.1, -15.5 ± 0.7